Easiest reactions found, calculated (gas phase, no zero-point energy; relative to separate molecules; products apart, ions in contact; closed-shell steps only; from a machine-learned potential)

{"reactant": "C=C(C)C/C=[NH+]/[BH2-]C", "reactions_kcal_mol": [{"product": "C=C(C)CCNBC", "barrier": 26.3, "reaction_energy": -32.0, "error": 0.6, "type": "[1,3] hydrogen shift"}, {"product": "C#[N+][BH2-]C.C=C(C)C", "barrier": 50.9, "reaction_energy": 25.4, "error": 0.6}, {"product": "C=C1CC[NH+]([BH2-]C)C1", "barrier": 69.8, "reaction_energy": -5.9, "error": 2.1}, {"product": "C#CC.C=C[NH2+][BH2-]C", "barrier": 74.7, "reaction_energy": 44.8, "error": 0.6}, {"product": "C=C=C.C=C[NH2+][BH2-]C", "barrier": 76.8, "reaction_energy": 46.2, "error": 0.6}, {"product": "C[BH2-][N+]1=CCC(C)C1", "barrier": 85.6, "reaction_energy": -15.4, "error": 0.6}]}
{"reactant": "CS/C(O)=C(\\C)Cl", "reactions_kcal_mol": [{"product": "CC(Cl)=C=O.CS", "barrier": 49.4, "reaction_energy": 25.0, "error": 0.5, "type": "loss of methanethiol"}, {"product": "CSC(=O)C(C)Cl", "barrier": 56.6, "reaction_energy": -17.1, "error": 0.5, "type": "[1,3] hydrogen shift"}, {"product": "C[C@]1(Cl)S[C@@]1(C)O", "barrier": 67.3, "reaction_energy": -4.5, "error": 2.1}, {"product": "C=CC(=O)SC.Cl", "barrier": 78.8, "reaction_energy": 0.3, "error": 0.5, "type": "loss of hydrogen chloride"}, {"product": "C=C(Cl)C(=O)SC.[H][H]", "barrier": 85.5, "reaction_energy": 19.9, "error": 0.6, "type": "loss of hydrogen"}]}
{"reactant": "COC1CCON=C1C", "reactions_kcal_mol": [{"product": "C=C.CO/C=C(\\C)N=O", "barrier": 58.7, "reaction_energy": 41.1, "error": 0.6, "type": "retro-[4+2] cycloaddition"}, {"product": "C=O.CC1=CCCON1", "barrier": 59.8, "reaction_energy": 19.2, "error": 0.6, "type": "loss of formaldehyde"}, {"product": "C=C1NOCCC1OC", "barrier": 69.9, "reaction_energy": 12.3, "error": 0.6, "type": "[1,3] hydrogen shift"}, {"product": "C=CC(OC)/C(C)=N\\O", "barrier": 80.9, "reaction_energy": 8.8, "error": 0.6}, {"product": "C=C[C@@H](OC)[C@H](C)N=O", "barrier": 83.4, "reaction_energy": 27.0, "error": 0.7}, {"product": "CO[C@@H]1C[C@@H](O)N=C1C", "barrier": 85.3, "reaction_energy": -36.7, "error": 2.1}, {"product": "C=C[C@@H](OC)[C@@H](C)N=O", "barrier": 87.1, "reaction_energy": 26.4, "error": 0.6}, {"product": "CC/C(OC)=C(/C)N=O", "barrier": 94.2, "reaction_energy": 13.8, "error": 0.6}, {"product": "COCC/C=C(/C)N=O", "barrier": 98.0, "reaction_energy": 21.7, "error": 0.6}]}
{"reactant": "CN1CC=NC(=N)N1", "reactions_kcal_mol": [{"product": "CN1CC=NC(N)=N1", "barrier": 46.3, "reaction_energy": -7.9, "error": 0.6, "type": "[1,3] hydrogen shift"}, {"product": "C=NC/C=N\\C(=N)N", "barrier": 47.7, "reaction_energy": -10.1, "error": 0.6}, {"product": "CN1C=CN=C(N)N1", "barrier": 60.2, "reaction_energy": -5.3, "error": 0.6, "type": "[1,5] hydrogen shift"}, {"product": "CN(N)/C=C\\N=C=N", "barrier": 62.5, "reaction_energy": 17.0, "error": 0.6}, {"product": "C/N=C/C=N\\C(=N)N", "barrier": 65.0, "reaction_energy": -16.4, "error": 0.6}, {"product": "CN(CC=N)N=C=N", "barrier": 97.9, "reaction_energy": 21.1, "error": 0.6}]}
{"reactant": "C=C(S)S.NN1CC1CCl", "reactions_kcal_mol": [{"product": "SC(S)CNN1CC1CCl", "barrier": 46.8, "reaction_energy": -19.1, "error": 0.7, "type": "addition"}, {"product": "NN1CC(S)(S)CC1CCl", "barrier": 50.2, "reaction_energy": -46.7, "error": 2.1}, {"product": "CC(S)(S)NN1CC1CCl", "barrier": 52.8, "reaction_energy": -21.6, "error": 0.7, "type": "addition"}, {"product": "CC(S)=[SH+].[NH-]N1CC1CCl", "barrier": 54.1, "reaction_energy": 44.0, "error": 2.1, "type": "hydrogen transfer between molecules"}]}
{"reactant": "CC(=O)C(C)(F)CCN", "reactions_kcal_mol": [{"product": "C[C@@]1(F)CCN[C@@]1(C)O", "barrier": 30.3, "reaction_energy": -4.9, "error": 0.7}, {"product": "CC(=O)/C(C)=C/CN.F", "barrier": 62.7, "reaction_energy": 15.7, "error": 0.6, "type": "loss of hydrogen fluoride"}, {"product": "C=CC(C)(F)C(C)=O.N", "barrier": 69.4, "reaction_energy": 17.6, "error": 0.6, "type": "loss of ammonia"}, {"product": "C.CC1(F)CCNC1=O", "barrier": 74.1, "reaction_energy": -6.4, "error": 0.6, "type": "loss of methane"}, {"product": "C=C(O)C(C)(F)CCN", "barrier": 74.2, "reaction_energy": 13.8, "error": 0.6, "type": "[1,3] hydrogen shift"}]}
{"reactant": "CC(=C=NCCl)C(C)F", "reactions_kcal_mol": [{"product": "C=CC(C)=C=NCCl.F", "barrier": 57.0, "reaction_energy": 14.7, "error": 0.6, "type": "loss of hydrogen fluoride"}, {"product": "C[C@@]1(/C=N/CCl)C[C@H]1F", "barrier": 66.2, "reaction_energy": 1.0, "error": 2.1}]}
{"reactant": "BC1=C(C)C(C)(CS)C=C1", "reactions_kcal_mol": [{"product": "BC1=CC=C(C)C1(C)CS", "barrier": 36.7, "reaction_energy": -1.2, "error": 0.7, "type": "[1,5] shift of a group"}, {"product": "BC1C=CC(C)=C1C.C=S", "barrier": 42.9, "reaction_energy": 33.2, "error": 0.7}, {"product": "BC1=CC(C)C(CS)=C1C", "barrier": 47.3, "reaction_energy": -0.9, "error": 0.7, "type": "[1,5] shift of a group"}, {"product": "B[C@@H]1C=C[C@@]2(C)CS[C@@]12C", "barrier": 52.5, "reaction_energy": 5.3, "error": 0.7}, {"product": "BC1=CC=C(C)C1(C)SC", "barrier": 75.8, "reaction_energy": -3.5, "error": 0.7}]}